Computed reactions and their energies (gas phase, no zero-point energy; reactants and products apart; closed-shell steps only; from a machine-learned potential, ±0.03 eV)

{
  "reactant": "C/[N+]([BH-]1CC=CC1)=C(/N)O",
  "reactions_ev": [
    {
      "product": "C=CCCBN(C)C(=N)O",
      "reaction_energy": -0.18
    }
  ]
}

* * *

{
  "reactant": "C1=NCNOC1.OCC1=COC1",
  "reactions_ev": [
    {
      "product": "OCC1(C2CONC=N2)COC1",
      "reaction_energy": -1.58,
      "type": "addition"
    },
    {
      "product": "OC[C@@H]1CO[C@H]1[C@H]1CONC=N1",
      "reaction_energy": -1.76,
      "type": "addition"
    },
    {
      "product": "OCC1=CO[C@@H]1[C@@H]1CONCN1",
      "reaction_energy": -0.95,
      "type": "addition"
    }
  ]
}

* * *

{
  "reactant": "C=N/C=C\\S.CC1CSS1",
  "reactions_ev": [
    {
      "product": "CN(/C=C\\S)CC1CSS1",
      "reaction_energy": -0.52,
      "type": "addition"
    },
    {
      "product": "C[C@@H]1SS[C@H]1C/N=C\\CS",
      "reaction_energy": -0.93,
      "type": "addition"
    },
    {
      "product": "SC/C=N\\CCC1CSS1",
      "reaction_energy": -0.77,
      "type": "addition"
    }
  ]
}

* * *

{
  "reactant": "CCCC(C)(C)N(O)C(=O)Cl",
  "reactions_ev": [
    {
      "product": "CCC=C(C)C.O/N=C(/O)Cl",
      "reaction_energy": 1.27
    },
    {
      "product": "C=C(C)CCC.O/N=C(/O)Cl",
      "reaction_energy": 1.31
    },
    {
      "product": "CCCC(C)(C)N(C=O)OCl",
      "reaction_energy": 1.73
    },
    {
      "product": "CCCC(C)(C)O/C(Cl)=N/O",
      "reaction_energy": 0.58,
      "type": "[1,3] shift of a group"
    }
  ]
}

* * *

{
  "reactant": "CC1=C(F)CN1.CC1=C(O)N1O",
  "reactions_ev": [
    {
      "product": "CC1=C(F)CN1.CC1=NC1=O.O",
      "reaction_energy": -2.3,
      "type": "loss of water"
    },
    {
      "product": "CC1=NC[C@@]1(F)[C@]1(O)N=C1C.O",
      "reaction_energy": -3.62
    }
  ]
}

* * *

{
  "reactant": "CP1[C@@H]2C=C[C@@H](Cl)N1CC2",
  "reactions_ev": [
    {
      "product": "C=P[C@@H]1C=C[C@@H](Cl)NCC1",
      "reaction_energy": 1.01
    },
    {
      "product": "C/P=N\\CC/C=C\\C=C/Cl",
      "reaction_energy": 1.14
    },
    {
      "product": "CP1C2C=C[C-](Cl)[NH+]1CC2",
      "reaction_energy": 2.01,
      "type": "[1,2] hydrogen shift"
    }
  ]
}

* * *

{
  "reactant": "C/N=C1\\NC1N=C=C=O",
  "reactions_ev": [
    {
      "product": "CN=C=N/C=N\\C=C=O",
      "reaction_energy": -2.29
    },
    {
      "product": "CN1C(=N)C=NC1=C=O",
      "reaction_energy": -2.92,
      "type": "[3,3] sigmatropic shift"
    }
  ]
}

* * *

{
  "reactant": "CN/C=C(/C)C(C)OC",
  "reactions_ev": [
    {
      "product": "C/C=C(C)\\C=N\\C.CO",
      "reaction_energy": 0.48,
      "type": "loss of methanol"
    },
    {
      "product": "C/N=C/[C@@H](C)[C@@H](C)OC",
      "reaction_energy": -0.06,
      "type": "[1,3] hydrogen shift"
    },
    {
      "product": "[CH2-][OH+]C(C)/C(C)=C\\NC",
      "reaction_energy": 3.4,
      "type": "[1,2] hydrogen shift"
    }
  ]
}

* * *

{
  "reactant": "CSNC1=C=C(C)CCCN1",
  "reactions_ev": [
    {
      "product": "CS/N=C1/C=C(C)CCCN1",
      "reaction_energy": -1.62,
      "type": "[1,3] hydrogen shift"
    },
    {
      "product": "CS[N-]C1=C=C(C)CCC[NH2+]1",
      "reaction_energy": 1.32,
      "type": "[1,3] hydrogen shift"
    },
    {
      "product": "C=CC/C(C)=C/C(=N)NSC",
      "reaction_energy": -0.84
    },
    {
      "product": "CSNC1C2=C(C)CCCN21",
      "reaction_energy": 0.2
    },
    {
      "product": "CSNC1=[C-][C@@]2(C)C[C@H]2C[NH2+]1",
      "reaction_energy": 2.05
    }
  ]
}

* * *

{
  "reactant": "CC1NNC1(C)C",
  "reactions_ev": [
    {
      "product": "C.CC1=NNC1C",
      "reaction_energy": 0.49,
      "type": "loss of methane"
    }
  ]
}

* * *

{
  "reactant": "C=C1CC12CO2.N=C1CCN1O",
  "reactions_ev": [
    {
      "product": "N=C1CCN1OC[C@@H]1C[C@]12CO2",
      "reaction_energy": -1.2,
      "type": "addition"
    },
    {
      "product": "ON1CC[C@@H]1NCC1=C[C@]12CO2",
      "reaction_energy": -0.01,
      "type": "addition"
    }
  ]
}

* * *

{
  "reactant": "C/C(F)=N/C(=C=O)CN",
  "reactions_ev": [
    {
      "product": "CC1=NC(=C=O)CN1.F",
      "reaction_energy": -0.06,
      "type": "loss of hydrogen fluoride"
    },
    {
      "product": "C=C(/N=C(/C)F)C(N)=O",
      "reaction_energy": -1.25,
      "type": "[1,3] shift of a group"
    },
    {
      "product": "CC1(F)N=C(CN)C1=O",
      "reaction_energy": 0.06,
      "type": "ring closure (ring of 4)"
    },
    {
      "product": "C/C(F)=N/C#CO.C=N",
      "reaction_energy": 2.36
    },
    {
      "product": "C/C(F)=N/C1CNC1=O",
      "reaction_energy": -0.77
    },
    {
      "product": "C/C(F)=N/C1=C(O)NC1",
      "reaction_energy": 0.33
    },
    {
      "product": "C=C(F)/N=C(\\C=O)CN",
      "reaction_energy": 0.32,
      "type": "[1,5] hydrogen shift"
    },
    {
      "product": "C=C(F)NC(=C=O)CN",
      "reaction_energy": 0.59,
      "type": "[1,3] hydrogen shift"
    }
  ]
}